Computed reactions, easiest found (gas phase, electronic energies; relative to separate molecules; products apart, ions in contact; from a machine-learned potential, ±0.8 kcal/mol)

Start: CONC(C)(Br)CN
* CO/[NH+]=C(\C)CN.[Br-], ΔE = 1 kcal/mol, activation energy 18 kcal/mol  (dissociation)
* Br.CO/N=C(/C)CN, ΔE = 10 kcal/mol, activation energy 20 kcal/mol  (loss of hydrogen bromide)
* COC(C)(CN)NBr, ΔE = -9 kcal/mol, activation energy 45 kcal/mol
* C[NH+]([O-])C(C)(Br)CN, ΔE = 17 kcal/mol, activation energy 76 kcal/mol  ([1,2] shift of a group)

Start: C=C1C(=C)C1N.O=C(Br)SNO
* N[C@@H]1C2=C1C[C@](Br)(SNO)OC2, ΔE = -7 kcal/mol, activation energy 26 kcal/mol  ([4+2] cycloaddition)
* NC1C(CBr)=C1CC(=O)SNO, ΔE = -24 kcal/mol, activation energy 33 kcal/mol
* NC1C(CSNO)=C1CC(=O)Br, ΔE = -25 kcal/mol, activation energy 37 kcal/mol
* C=C1[C@@H](N)[C@@]1(CNO)SC(=O)Br, ΔE = -42 kcal/mol, activation energy 38 kcal/mol
* C=C1[C@@H](N)[C@]1(C)ONSC(=O)Br, ΔE = -28 kcal/mol, activation energy 38 kcal/mol  (addition)
* CC1=C(CN(O)SC(=O)Br)C1N, ΔE = -23 kcal/mol, activation energy 45 kcal/mol  (addition)
* CC1=C(CONSC(=O)Br)C1N, ΔE = -19 kcal/mol, activation energy 50 kcal/mol  (addition)